Calculated barriers for different R in [R]CC(O)(O)C(C)C (electronic energies, gas phase; products apart; closed-shell steps only; lowest routes found)

R = allyl: C=CCCC(O)(O)C(C)C → C=CCC.CC(C)C(=O)O

| R | barrier (kJ/mol) | reaction energy (kJ/mol) |
|---|---|---|
| formyl | 293 ± 2 | -4 ± 2 |
| dimethylphosphino | 323 ± 3 | -4 ± 3 |
| H | 330 ± 1 | -16 ± 1 |
| methylthio | 336 ± 3 | 5 ± 3 |
| allyl | 340 ± 2 | -8 ± 2 |